Calculated reactions, lowest barriers found (electronic energies, gas phase; reactants and products apart; closed-shell steps only; machine-learned potential, ±3 kJ/mol)

reaction, reaction energy, barrier (kJ/mol)
C1=CC2=C(CC2)O1.[S-]C1=NC[O+]=C1>>SC1=NCO[C@@H]1[C@@]12OC=C[C@@]13C[C@@H]23,-135,-9
CCCC(F)C=C(C)C>>CC/C=C/C=C(C)C.F,39,241
CCCC(F)C=C(C)C>>C=C(C)/C=C\CCC.F,63,269
CCCC(F)C=C(C)C>>CCCC=C=C(C)C.F,103,301
CCCC(F)C=C(C)C>>C=C(C)/C=C/F.CCC,98,336
C/C=C1/[C@@H]2[C@@H](CC)[Si@H]12>>C/C=C1\[SiH2]C1/C=C/C,13,311
C/C=C1\NCS1.C[C@@H](S)[C@@H](C)S>>C[C@H]([C@H]1NCS1)[C@](C)(S)[C@@H](C)S,-61,403